Loss of formaldehyde, calculated reaction energy and barrier (gas phase, no zero-point energy; products apart, ions in contact; closed-shell steps only; machine-learned potential)

(reaction energy, barrier; eV)
- COCCOC(C)=O → C=O.CCOC(C)=O: +0.32 ± 0.01, 3.88 ± 0.09
- C#CC/C(=N/N)OC → C#CC/C=N/N.C=O: +0.79 ± 0.02, 3.91 ± 0.03
- CC(=N)C(S)(C=O)CN → C=O.CC(=N)C(=S)CN: +1.17 ± 0.03, 4.84 ± 0.03
- C=CC(CC)(CO)SCl → C/C=C(/CC)SCl.C=O: +0.72 ± 0.03, 1.94 ± 0.03
- N#CC(CO)(NO)[SiH2][SiH3] → C=O.N=C=C(NO)[SiH2][SiH3]: +1.88 ± 0.03, 2.22 ± 0.03
- CC(=O)OCCCO → C=O.CCOC(C)=O: +0.80 ± 0.01, 4.11 ± 0.01
- COCCCOC(C)=O → C=O.CCCOC(C)=O: +0.39 ± 0.02, 3.90 ± 0.09
- NC1=CCOC1=O → C=O.NC1=CC1=O: +3.15 ± 0.02, 4.74 ± 0.02
- C#CCCOC(C)=O → C#CCC(C)=O.C=O: +1.42 ± 0.01, 4.21 ± 0.01
- OC[C@H]1C[C@H](S)C1=C=S → C=O.S=C=C1CCC1S: +0.90 ± 0.03, 4.12 ± 0.03
- CO[C@H]1O[C@H](C)CC1=O → C=O.CC1CC(O)=CO1: +1.29 ± 0.02, 2.62 ± 0.02
- OCC1=C=COCC1O → C=O.OC1C=C=COC1: +1.02 ± 0.02, 4.10 ± 0.02
- CO[C@H](C)[C@@H]1NCCO1 → C/N=C/C(C)OC.C=O: +1.20 ± 0.03, 4.28 ± 0.03
- C=C(F)C1(OCO)CCC1 → C=C(F)C1(O)CCC1.C=O: +0.70 ± 0.03, 2.07 ± 0.03
- C=C(C)C(C)(CO)C(N)=O → C=C(C)C(C)C(N)=O.C=O: +0.93 ± 0.03, 4.12 ± 0.03
- CC(=O)OCCCF → C=O.CC(=O)CCF: +1.38 ± 0.02, 4.28 ± 0.02
- OCC/N=C/S/C=N\CBr → C=NCS/C=N\CBr.C=O: +1.13 ± 0.03, 2.39 ± 0.03
- COCN(C#[NH+])Cc1ccco1 → C=O.CN(C#[NH+])Cc1ccco1: +0.02 ± 0.04, 3.04 ± 0.04